[1,4] hydrogen shift: 12 computed examples (gas phase, electronic energies; closed-shell steps only; machine-learned potential)

(barrier, reaction energy; kJ/mol)
NSC(=C=O)[N-]C(=[SiH2])C=[NH2+] | N=CC(=[SiH2])NC(=C=O)SN | 40 ± 9 | -31 ± 9
CC/C(C)=C(\S)C=N | CC/C(C)=C(\[S-])C=[NH2+] | 49 ± 2 | +37 ± 2
C/N=C(\C)POC=N | C/N=C(\C)[P-]OC=[NH2+] | 108 ± 2 | +81 ± 2
C=C(OCC)N(P)C(N)=O | CCO/C(C)=[N+](/[PH-])C(N)=O | 176 ± 3 | +86 ± 3
NC1=N[C@H](N)[C@H](O)C1 | NC1=C[C@@H](O)[C@@H]([NH3+])[N-]1 | 211 ± 2 | +194 ± 2
C/C=C(\F)C(=S)C(C)=O | C=C([O-])C(=[SH+])/C(F)=C/C | 212 ± 9 | +173 ± 9
BC(=C=O)C(=C)C(C)S | B/C(=C\[O-])C(=C)C(C)=[SH+] | 216 ± 9 | +210 ± 9
CCC(N)=C=C=NC | C=N[C]/C=C(/N)CC | 237 ± 2 | +24 ± 2
NC1=N[C@H](N)[C@H](O)C1 | NC1=[NH+][C@H](N)[C@H]([O-])C1 | 238 ± 2 | +146 ± 2
O=C=C1OCSCS1 | [O-]/C=C1/OC=[S+]CS1 | 244 ± 2 | +85 ± 2
C=C/C(OC)=C(\CF)C(C)S | C=C[C-]([O+]=C)[C@H](CF)[C@@H](C)S | 280 ± 3 | +179 ± 9
CCC(SO)=C(C)C | CCC(=S=O)C(C)C | 291 ± 2 | -22 ± 2